Calculated reactions, lowest barriers found (gas phase, electronic energies; products apart; ±3 kJ/mol)

# CC#CCS/C(C)=C/C(=O)O
→ C=C(C=C(O)O)SCC#CC: energy change +83 kJ/mol, activation energy 152 kJ/mol  ([1,5] hydrogen shift)
→ C=C(C=C=O)SCC#CC.O: energy change +153 kJ/mol, activation energy 246 kJ/mol  (loss of water)
→ CC#CCSC(C)=C=C=O.O: energy change +177 kJ/mol, activation energy 332 kJ/mol  (loss of water)